Lowest calculated barriers found (gas phase, electronic energies; products apart; closed-shell steps only; ±3 kJ/mol)

Reactant: C/C=C(\F)C(C)(N)C(C)=O
Product: C/C=C(\F)[C@@]1(C)N[C@@]1(C)O
Barrier: 263 kJ/mol
Reaction energy: +77 kJ/mol

Reactant: C/C=C(\F)C(C)(N)C(C)=O
Product: C=C(C(C)=O)/C(F)=C/C.N
Barrier: 294 kJ/mol
Reaction energy: +62 kJ/mol

Reactant: C/C=C(\F)C(C)(N)C(C)=O
Product: C=C(O)C(C)(N)/C(F)=C/C
Barrier: 300 kJ/mol
Reaction energy: +46 kJ/mol

Reactant: C/C=C(\F)C(C)(N)C(C)=O
Product: C.C/C=C(\F)C(C)=N.[C-]#[O+]
Barrier: 353 kJ/mol
Reaction energy: +71 kJ/mol